Computed reactant, transition state and product (gas phase, no zero-point energy; from a machine-learned potential, ±0.6 kcal/mol)

CC1=C(N)CCN1O → CC1=NCCC1(N)O ([1,3] shift of a group)

Start (Å)
C 1.797 0.414 1.183
C 0.531 0.105 0.473
C 0.339 -0.392 -0.758
N 1.292 -0.874 -1.652
C -1.122 -0.476 -1.089
C -1.744 -0.228 0.287
N -0.707 0.399 1.135
O -0.873 1.855 1.024
H 2.667 0.173 0.574
H 1.842 1.474 1.432
H 1.869 -0.151 2.113
H 0.999 -0.819 -2.614
H 2.212 -0.483 -1.535
H -1.396 0.276 -1.834
H -1.393 -1.455 -1.483
H -1.997 -1.178 0.755
H -2.621 0.410 0.280
H -1.107 2.094 1.923

Saddle point (Å), 27.3 kcal/mol above the start
C 1.813 0.213 1.288
C 0.504 -0.136 0.672
C 0.278 -0.293 -0.706
N 1.215 -0.322 -1.652
C -1.167 -0.529 -0.961
C -1.719 -0.481 0.470
N -0.624 -0.066 1.344
O -0.666 1.928 0.443
H 2.638 -0.343 0.839
H 1.987 1.283 1.162
H 1.788 -0.007 2.351
H 0.955 -0.355 -2.620
H 2.153 -0.039 -1.433
H -1.575 0.264 -1.584
H -1.328 -1.491 -1.453
H -2.041 -1.470 0.808
H -2.543 0.213 0.582
H -1.082 2.773 0.661

Product (Å), -41.0 kcal/mol from the start
C 1.714 0.165 1.467
C 0.376 -0.027 0.843
C 0.137 0.261 -0.634
N 1.167 -0.262 -1.475
C -1.218 -0.403 -0.851
C -1.804 -0.456 0.566
N -0.666 -0.370 1.494
O 0.079 1.689 -0.809
H 2.421 -0.554 1.054
H 2.092 1.165 1.247
H 1.650 0.029 2.542
H 0.904 -0.151 -2.447
H 2.019 0.268 -1.339
H -1.824 0.152 -1.564
H -1.057 -1.412 -1.226
H -2.357 -1.372 0.762
H -2.481 0.375 0.776
H -0.566 2.048 -0.193

Changing bonds at start, saddle and product (Å; atoms numbered as listed): N7–O8 1.47, 2.19, 3.18; C3–O8 3.11, 2.67, 1.44